Calculated start, saddle point and product (gas phase, electronic energies; from a machine-learned potential, ±0.6 kcal/mol)

CN[C@@H]1N[SiH2][C@H](CCl)N1 → C/N=C\NC(CCl)[SiH2]N

Start (Å)
C 2.5 -0.6 -0.0
N 1.7 -1.0 1.1
C 0.3 -0.9 0.9
N -0.2 -1.5 -0.4
Si -1.5 -0.5 -1.1
C -1.4 0.7 0.3
C -1.6 2.2 -0.0
Cl -0.3 2.8 -1.2
N -0.1 0.5 0.9
H 2.6 0.5 -0.1
H 2.2 -1.0 -1.0
H 3.6 -0.9 0.2
H 1.9 -2.0 1.3
H -0.2 -1.4 1.7
H -0.1 -2.5 -0.5
H -2.8 -1.2 -1.2
H -1.1 -0.0 -2.5
H -2.2 0.5 1.0
H -2.5 2.4 -0.5
H -1.4 2.8 0.9
H 0.6 1.0 0.4

Saddle point (Å), 47.9 kcal/mol above the start
C 2.6 -0.2 0.2
N 1.7 -0.9 1.1
C 0.6 -0.3 1.4
N -0.1 -2.0 -0.2
Si -1.1 -0.9 -1.0
C -1.3 0.6 0.2
C -1.9 1.9 -0.2
Cl -0.8 2.7 -1.4
N 0.1 0.7 0.8
H 2.9 0.7 0.5
H 2.1 -0.1 -0.8
H 3.5 -0.8 0.1
H 1.2 -1.8 0.6
H -0.1 -0.9 2.0
H -0.6 -3.0 -0.2
H -2.4 -1.3 -1.5
H -0.4 -0.2 -2.2
H -1.9 0.2 1.0
H -2.8 1.8 -0.7
H -2.0 2.6 0.6
H 0.7 1.2 0.1

Product (Å), -3.1 kcal/mol from the start
C 2.9 0.2 0.7
N 2.0 -0.5 1.6
C 0.8 -0.3 1.4
N -0.8 -2.4 -0.6
Si -1.3 -0.9 -1.3
C -1.2 0.4 0.1
C -1.8 1.8 -0.1
Cl -1.1 2.6 -1.6
N 0.2 0.6 0.5
H 2.9 1.3 0.9
H 2.8 0.0 -0.3
H 4.0 -0.0 1.0
H 0.2 -2.5 -0.2
H 0.1 -0.8 2.1
H -1.2 -3.2 -0.9
H -2.6 -1.1 -1.8
H -0.4 -0.4 -2.4
H -1.7 -0.0 1.0
H -2.9 1.7 -0.3
H -1.7 2.4 0.7
H 0.8 1.0 -0.2

Changing bonds at start, saddle and product (Å; atoms numbered as listed): N2–H13 1.01, 1.15, 3.31; C3–N4 1.48, 2.44, 3.28; N4–H13 2.80, 1.59, 1.01